Calculated reactions, lowest barriers found (electronic energies, gas phase; reactants and products apart; closed-shell steps only; machine-learned potential)

Reactant: C=C=C=C/C(N)=N\C
Product: C=C=C/C=C(/N)N=C
Barrier: 32.2 ± 0.6 kcal/mol
Reaction energy: -2.2 ± 0.6 kcal/mol

Reactant: C=C=C=C/C(N)=N\C
Product: C=C=C=CC(=N)NC
Barrier: 45.9 ± 0.6 kcal/mol
Reaction energy: -2.7 ± 0.6 kcal/mol

Reactant: C=C=C=C/C(N)=N\C
Product: C#CC=C.CN=C=N
Barrier: 63.3 ± 0.6 kcal/mol
Reaction energy: +17.0 ± 0.6 kcal/mol

Reactant: C=C=C=C/C(N)=N\C
Product: CN1CC#CC=C1N
Barrier: 78.0 ± 0.7 kcal/mol
Reaction energy: +30.6 ± 0.6 kcal/mol

Reactant: C=C=C=C/C(N)=N\C
Product: C=C=C=C.CN=C=N
Barrier: 87.0 ± 0.6 kcal/mol
Reaction energy: +25.3 ± 0.6 kcal/mol


Reactant: CC(=O)CCSS
Product: CC1(O)CCSS1
Barrier: 35.3 ± 0.5 kcal/mol
Reaction energy: -4.2 ± 0.5 kcal/mol

Reactant: CC(=O)CCSS
Product: C=CC(C)=O.SS
Barrier: 66.3 ± 0.5 kcal/mol
Reaction energy: +24.9 ± 0.5 kcal/mol

Reactant: CC(=O)CCSS
Product: C=C(O)CCSS
Barrier: 69.3 ± 0.5 kcal/mol
Reaction energy: +11.4 ± 0.5 kcal/mol

Reactant: CC(=O)CCSS
Product: C/C(O)=C/CSS
Barrier: 71.0 ± 0.6 kcal/mol
Reaction energy: +8.9 ± 0.5 kcal/mol

Reactant: CC(=O)CCSS
Product: CCSSC(C)=O
Barrier: 72.6 ± 0.5 kcal/mol
Reaction energy: -5.8 ± 0.5 kcal/mol

Reactant: CC(=O)CCSS
Product: CC(=O)CC=S.S
Barrier: 72.9 ± 0.5 kcal/mol
Reaction energy: +25.7 ± 0.5 kcal/mol


Reactant: C=C(C)C(C)(O)C(=C)O
Product: C=C(C)C(C)(O)C(C)=O
Barrier: 58.7 ± 0.4 kcal/mol
Reaction energy: -14.1 ± 0.4 kcal/mol

Reactant: C=C(C)C(C)(O)C(=C)O
Product: C[C@H]1CCC(=O)[C@@]1(C)O
Barrier: 65.7 ± 2.0 kcal/mol
Reaction energy: -28.2 ± 0.4 kcal/mol

Reactant: C=C(C)C(C)(O)C(=C)O
Product: C=C1CC[C@H](O)[C@]1(C)O
Barrier: 75.0 ± 2.0 kcal/mol
Reaction energy: -13.9 ± 0.4 kcal/mol

Reactant: C=C(C)C(C)(O)C(=C)O
Product: C=C(O)C(C)=O.C=CC
Barrier: 80.1 ± 0.4 kcal/mol
Reaction energy: +6.6 ± 0.4 kcal/mol


Reactant: C[C@H]1CN[C@H](O)C[C@@H]1C
Product: C[C@H]1CC=NC[C@@H]1C.O
Barrier: 51.6 ± 0.6 kcal/mol
Reaction energy: +12.1 ± 0.6 kcal/mol

Reactant: C[C@H]1CN[C@H](O)C[C@@H]1C
Product: C[C@@H](CN)[C@@H](C)CC=O
Barrier: 55.3 ± 0.6 kcal/mol
Reaction energy: +12.8 ± 0.6 kcal/mol

Reactant: C[C@H]1CN[C@H](O)C[C@@H]1C
Product: C=N[C@H](O)C[C@H](C)CC
Barrier: 109.3 ± 0.6 kcal/mol
Reaction energy: +20.7 ± 0.6 kcal/mol


Reactant: COC1(O)CBS1
Product: COC(=O)CBS
Barrier: 11.6 ± 0.5 kcal/mol
Reaction energy: -25.9 ± 0.5 kcal/mol

Reactant: COC1(O)CBS1
Product: COC(=S)CBO
Barrier: 22.1 ± 0.5 kcal/mol
Reaction energy: -27.0 ± 0.5 kcal/mol

Reactant: COC1(O)CBS1
Product: COBCC(O)=S
Barrier: 22.5 ± 0.5 kcal/mol
Reaction energy: -25.8 ± 0.5 kcal/mol

Reactant: COC1(O)CBS1
Product: CO.O=C1CBS1
Barrier: 42.5 ± 0.5 kcal/mol
Reaction energy: +5.5 ± 0.5 kcal/mol

Reactant: COC1(O)CBS1
Product: COC1=CBS1.O
Barrier: 63.4 ± 0.5 kcal/mol
Reaction energy: +22.5 ± 0.5 kcal/mol


Reactant: C=CC(=C)C(=C)N(C)N
Product: C=CC1=C(N(C)N)CC1
Barrier: 42.2 ± 0.6 kcal/mol
Reaction energy: +3.5 ± 0.6 kcal/mol

Reactant: C=CC(=C)C(=C)N(C)N
Product: C=C1C(C)=CCNN1C
Barrier: 76.3 ± 0.7 kcal/mol
Reaction energy: -18.9 ± 0.6 kcal/mol

Reactant: C=CC(=C)C(=C)N(C)N
Product: C=CC(=C)[C-](C)[N+](C)=N
Barrier: 78.2 ± 0.6 kcal/mol
Reaction energy: +10.3 ± 0.6 kcal/mol

Reactant: C=CC(=C)C(=C)N(C)N
Product: C=CC(=C)[C-]1C[NH2+]N1C
Barrier: 81.4 ± 0.6 kcal/mol
Reaction energy: +70.6 ± 0.7 kcal/mol


Reactant: N/N=C/C(N)(S)CO
Product: N/N=C/C([NH3+])([S-])CO
Barrier: 27.6 ± 0.6 kcal/mol
Reaction energy: +9.7 ± 0.6 kcal/mol

Reactant: N/N=C/C(N)(S)CO
Product: C=O.NN/C=C(\N)S
Barrier: 42.1 ± 0.6 kcal/mol
Reaction energy: +29.7 ± 0.6 kcal/mol

Reactant: N/N=C/C(N)(S)CO
Product: N.N#CC(N)(S)CO
Barrier: 60.3 ± 0.6 kcal/mol
Reaction energy: -13.2 ± 0.6 kcal/mol


Reactant: CC(C)C(=S)CBr
Product: C=C(SBr)C(C)C
Barrier: 47.6 ± 2.1 kcal/mol
Reaction energy: +2.0 ± 0.5 kcal/mol

Reactant: CC(C)C(=S)CBr
Product: CC(C)/C(S)=C\Br
Barrier: 54.6 ± 0.5 kcal/mol
Reaction energy: +4.1 ± 0.5 kcal/mol

Reactant: CC(C)C(=S)CBr
Product: CC(C)=C(S)CBr
Barrier: 62.5 ± 0.5 kcal/mol
Reaction energy: +0.6 ± 0.5 kcal/mol

Reactant: CC(C)C(=S)CBr
Product: C[C@H]1C[C@]1(S)CBr
Barrier: 70.7 ± 2.1 kcal/mol
Reaction energy: +8.1 ± 0.5 kcal/mol


Reactant: C=C1SCSS1.SPC1=CC1
Product: SPC12CC1C[C-]1SSC[S+]12
Barrier: 11.6 ± 0.8 kcal/mol
Reaction energy: -21.6 ± 0.8 kcal/mol

Reactant: C=C1SCSS1.SPC1=CC1
Product: C[C@]1([C@H]2C/C2=P\S)SCSS1
Barrier: 21.6 ± 0.8 kcal/mol
Reaction energy: -45.6 ± 0.8 kcal/mol


Reactant: SN1CCOC1CCl
Product: C=C1OCCN1S.Cl
Barrier: 65.7 ± 0.6 kcal/mol
Reaction energy: +10.9 ± 0.6 kcal/mol

Reactant: SN1CCOC1CCl
Product: OCCN(S)/C=C/Cl
Barrier: 72.5 ± 0.6 kcal/mol
Reaction energy: +13.2 ± 0.6 kcal/mol

Reactant: SN1CCOC1CCl
Product: C=CN(S)C(O)CCl
Barrier: 85.3 ± 0.6 kcal/mol
Reaction energy: +4.6 ± 0.6 kcal/mol


Reactant: CONC(C)(N)O
Product: CO/N=C(/C)N.O
Barrier: 41.8 ± 0.5 kcal/mol
Reaction energy: -1.8 ± 0.5 kcal/mol

Reactant: CONC(C)(N)O
Product: CONC(C)=O.N
Barrier: 43.5 ± 0.5 kcal/mol
Reaction energy: +1.0 ± 0.5 kcal/mol

Reactant: CONC(C)(N)O
Product: CO/N=C(\C)O.N
Barrier: 54.3 ± 0.5 kcal/mol
Reaction energy: +4.4 ± 0.5 kcal/mol

Reactant: CONC(C)(N)O
Product: CONC(C)=N.O
Barrier: 57.2 ± 0.5 kcal/mol
Reaction energy: +9.7 ± 0.5 kcal/mol

Reactant: CONC(C)(N)O
Product: C=O.CC(N)(N)O
Barrier: 58.5 ± 2.1 kcal/mol
Reaction energy: -23.3 ± 0.5 kcal/mol

Reactant: CONC(C)(N)O
Product: COC(C)(N)NO
Barrier: 66.5 ± 0.5 kcal/mol
Reaction energy: +4.2 ± 0.5 kcal/mol

Reactant: CONC(C)(N)O
Product: C=C(N)NOC.O
Barrier: 67.7 ± 0.5 kcal/mol
Reaction energy: +18.8 ± 0.5 kcal/mol


Reactant: CC(C)[C@H](C)[C@@H](Cl)CC=N
Product: CC(C)C(C)/C=C/C=N.Cl
Barrier: 54.5 ± 0.7 kcal/mol
Reaction energy: +14.9 ± 0.7 kcal/mol